Calculated relative energies of isomers, kcal/mol (gas phase, no zero-point energy; best shapes found; from a machine-learned potential)

isomer,energy
C/C=C(/C)C(=N)NC,0.0
C/C=C(C)\C(N)=N/C,1.4 ± 0.6
C=C/C(C)=C(\N)NC,9.9 ± 0.6
CCC1(C)C(=N)N1C,27.1 ± 0.6
C=[NH+]/C([NH-])=C(/C)CC,45.0 ± 2.1